Dissociation, calculated reaction energy and barrier (electronic energies, gas phase; products in contact; from a machine-learned potential)

reaction energy, barrier in kcal/mol
CC(=S)C(=C=S)N(N)P | CC(=S)C#C[S-].[NH2+]=NP | 30.2 ± 0.6 | 40.8 ± 0.6
NC1=C(C(O)Cl)C=C=C1 | [Cl-].[NH2+]=C1C=C=C/C1=C\O | 3.8 ± 2.1 | 7.5 ± 2.1
CNC(Cl)C[Si](C)(C)OC | C/[NH+]=C/C[Si](C)(C)OC.[Cl-] | 1.1 ± 0.7 | 18.3 ± 0.7
CN(OC#CCN)SO | C/N=[S+]/O.NCC#C[O-] | -0.9 ± 2.1 | 9.7 ± 2.1